Computed reactant, transition state and product (gas phase, electronic energies; ±6 kJ/mol)

CN1CN(O)C=C=CO1 → CN1CN(O)C=C1C=O ([1,3] shift of a group)

Reactant (Å):
C -0.5 1.8 1.3
N 0.1 0.6 0.8
C -0.0 0.5 -0.7
N 0.9 -0.5 -1.2
O 0.9 -0.3 -2.6
C 0.3 -1.8 -1.0
C 0.2 -2.2 0.2
C -0.1 -1.6 1.4
O -0.8 -0.4 1.4
H 0.1 2.6 0.9
H -1.5 1.9 0.9
H -0.5 1.8 2.4
H -1.0 0.4 -1.0
H 0.4 1.5 -1.0
H 1.8 -0.1 -2.8
H -0.1 -2.3 -1.9
H 0.2 -2.0 2.4

Transition state (Å), 82 kJ/mol above it:
C -0.4 1.9 1.2
N 0.3 0.8 0.7
C 0.0 0.6 -0.7
N 0.8 -0.5 -1.2
O 1.0 -0.3 -2.6
C 0.2 -1.8 -1.0
C -0.1 -2.2 0.2
C -0.3 -1.7 1.5
O -0.9 -0.7 1.6
H 0.0 2.8 0.9
H -1.5 1.9 0.9
H -0.4 1.9 2.3
H -1.0 0.4 -0.8
H 0.3 1.5 -1.2
H 1.9 -0.2 -2.7
H 0.1 -2.4 -1.9
H 0.1 -2.3 2.4

Product (Å), at -344 kJ/mol:
C -1.0 1.4 1.0
N 0.2 0.7 0.5
C 0.4 0.9 -1.0
N 1.1 -0.3 -1.4
O 0.8 -0.6 -2.7
C 0.6 -1.3 -0.5
C 0.1 -0.7 0.6
C -0.3 -1.5 1.7
O -0.7 -1.0 2.8
H -0.7 2.5 0.9
H -1.9 1.3 0.4
H -1.1 1.2 2.0
H -0.5 1.0 -1.5
H 1.0 1.8 -1.1
H 1.7 -0.5 -3.2
H 0.8 -2.3 -0.7
H -0.2 -2.6 1.6

Bond lengths, start to saddle to product (Å; atoms in order): N2–O9 1.47, 2.10, 2.99; N2–C7 2.82, 3.08, 1.41